Calculated reactions, lowest barriers found (electronic energies, gas phase; products apart; from a machine-learned potential)

product, barrier, reaction energy (kJ/mol)

Start: C=CC(N)OC(=O)CCCl
N/C=C/COC(=O)CCCl	128 ± 3	-2 ± 3
C[C@@H]1O/C(=C/CCl)O[C@@H]1N	267 ± 3	+53 ± 3
C=CC(=O)OC(N)C=C.Cl	269 ± 3	+77 ± 3
C=CC(N)O/C(O)=C\CCl	316 ± 3	+106 ± 3


Start: CN(P)/C(CF)=C(/O)CCl
C=C(C(=O)CCl)N(C)P.F	143 ± 3	+10 ± 3
C/N=C(CF)/C(O)=C/Cl.P	231 ± 9	+79 ± 3
CN(P)C(CF)C(=O)CCl	293 ± 3	-16 ± 3
CCl.CN(P)C(=C=O)CF	406 ± 3	+99 ± 3